Calculated reaction path (electronic energies, gas phase; from a machine-learned potential, ±0.6 kcal/mol)

C=C1N[C@]1(N[C@@H](C)F)OP → C=C([NH-])/C(=[NH+]/C(C)F)OP (ring opening)

Start (Å)
C -1.73 -0.39 2.69
C -1.01 -0.63 1.60
N -0.76 -1.59 0.59
C 0.03 -0.33 0.65
N -0.13 0.62 -0.38
C 0.39 0.28 -1.66
C -0.57 0.62 -2.77
F 1.57 0.99 -1.88
O 1.35 -0.53 1.01
P 2.10 0.82 1.67
H -2.41 -1.13 3.07
H -1.62 0.55 3.20
H -0.22 -2.39 0.93
H -1.04 1.04 -0.39
H 0.68 -0.77 -1.68
H -0.10 0.45 -3.74
H -1.46 -0.01 -2.70
H -0.85 1.67 -2.70
H 2.82 1.26 0.54
H 3.19 0.09 2.18

Saddle point (Å), 12.9 kcal/mol above the start
C -0.99 0.34 2.82
C -0.74 -0.23 1.63
N -0.77 -1.45 1.01
C 0.06 0.21 0.50
N -0.47 0.62 -0.66
C 0.23 0.48 -1.90
C -0.74 0.27 -3.04
F 0.95 1.64 -2.15
O 1.39 0.30 0.56
P 2.18 0.08 2.04
H -1.43 -0.24 3.62
H -0.77 1.38 2.98
H -0.50 -2.21 1.64
H -1.47 0.59 -0.69
H 0.96 -0.32 -1.82
H -0.20 0.23 -3.98
H -1.28 -0.66 -2.90
H -1.44 1.10 -3.08
H 3.40 -0.24 1.39
H 1.85 -1.28 2.24

Product (Å), 2.4 kcal/mol from the start
C -0.52 0.10 2.88
C -0.86 -0.23 1.59
N -1.89 -0.87 1.02
C 0.07 0.24 0.54
N -0.44 0.27 -0.67
C 0.25 0.60 -1.87
C -0.41 -0.07 -3.05
F 0.21 1.97 -2.05
O 1.31 0.61 0.67
P 2.38 0.20 1.94
H -1.17 -0.19 3.70
H 0.27 0.79 3.10
H -2.59 -1.10 1.71
H -1.41 -0.12 -0.60
H 1.30 0.33 -1.77
H 0.11 0.22 -3.97
H -0.37 -1.15 -2.94
H -1.45 0.25 -3.12
H 3.43 -0.07 1.03
H 2.02 -1.16 2.07

Changing bonds at start, saddle and product (Å; atoms numbered as listed): N3-C4 1.49, 1.92, 2.30


O=C(Cl)C1(Br)SS1 → O=C(Cl)C(Br)=S=S (ring opening)

Start (Å)
O -0.10 -1.91 0.45
C -0.12 -0.95 -0.24
Cl -0.15 -1.05 -1.99
C -0.14 0.49 0.26
Br -1.82 1.31 -0.13
S 0.61 0.80 1.84
S 1.36 1.41 -0.03

Saddle point (Å), 29.6 kcal/mol above the start
O 0.29 -1.85 0.24
C -0.12 -0.88 -0.31
Cl -0.47 -0.88 -2.03
C -0.45 0.40 0.40
Br -2.05 1.24 -0.06
S 0.49 0.96 1.67
S 1.94 1.10 0.26

Product (Å), 7.3 kcal/mol from the start
O 0.81 -1.45 -0.33
C -0.11 -0.75 -0.58
Cl -1.09 -1.00 -2.03
C -0.51 0.41 0.24
Br -2.25 1.10 0.17
S 0.49 1.22 1.28
S 2.29 0.58 1.41

Bond lengths, start to saddle to product (Å; atoms in order): C4-S7 1.78, 2.50, 3.04


N=C1CC(O)C1=N → C=C(N)C(=N)C=O

Start (Å)
N 0.44 -2.30 0.63
C 0.24 -1.08 0.37
C 0.05 0.23 1.14
C 0.30 1.00 -0.19
O -0.55 2.04 -0.58
C 0.19 -0.34 -0.93
N -0.06 -0.70 -2.12
H 0.44 -2.45 1.64
H -0.98 0.35 1.47
H 0.73 0.42 1.96
H 1.32 1.40 -0.23
H -1.44 1.68 -0.66
H -0.10 0.13 -2.73

Saddle point (Å), 44.4 kcal/mol above the start
N -1.16 -1.36 0.44
C 0.02 -0.83 0.35
C 0.81 -0.18 1.34
C -0.20 1.14 -0.66
O -1.50 1.20 -0.45
C 0.43 -0.16 -0.91
N 1.31 -0.51 -1.76
H -1.41 -1.50 1.42
H 0.48 -0.15 2.37
H 1.81 0.12 1.11
H 0.30 2.09 -0.80
H -1.80 0.28 -0.26
H 1.49 0.24 -2.42

Product (Å), -13.4 kcal/mol from the start
N -1.26 -0.86 0.65
C 0.08 -0.49 0.53
C 1.05 -0.89 1.36
C -0.59 1.26 -1.28
O -1.70 1.49 -0.86
C 0.42 0.34 -0.66
N 1.60 0.32 -1.15
H -1.48 -1.28 1.53
H 0.83 -1.49 2.23
H 2.08 -0.64 1.15
H -0.21 1.76 -2.19
H -1.91 -0.13 0.40
H 1.66 0.97 -1.93

Bond lengths, start to saddle to product (Å; atoms in order): C3-C4 1.56, 2.60, 3.78; O5-H12 0.96, 1.00, 2.06; N1-H12 4.59, 1.89, 1.01